Partners for CC(=O)/C=C/c1ccc(F)cc1: lowest calculated barriers found (gas phase, electronic energies; relative to separate molecules; ±0.9 kcal/mol)

barrier and reaction energy in kcal/mol
silane → C/C(=C/Cc1ccc(F)cc1)O[SiH3]   27   -36
hydrogen bromide → CC(=O)CC(Br)c1ccc(F)cc1   29   -16
methanethiol → CSC(/C=C(\C)O)c1ccc(F)cc1   44   -8
ethanol → C/C(O)=C/C(CCO)c1ccc(F)cc1   50   -6
ammonia → CC(=O)CC(N)c1ccc(F)cc1   50   -11